Calculated start, saddle point and product (gas phase, electronic energies; ±0.4 kcal/mol)

CC(S)=C(O)O → CC(S)=C=O.O (loss of water)

Reactant (Å):
C 0.62 -1.36 -0.53
C 0.37 -0.05 0.15
S 1.71 0.82 0.90
C -0.85 0.49 0.27
O -1.95 -0.11 -0.20
O -1.14 1.67 0.86
H 1.12 -2.06 0.14
H -0.32 -1.80 -0.85
H 1.26 -1.24 -1.41
H 2.21 1.43 -0.19
H -2.70 0.46 0.00
H -0.30 2.04 1.17

Transition state (Å), 50.8 kcal/mol above it:
C 0.73 -1.42 -0.62
C 0.40 -0.10 0.02
S 1.67 0.88 0.75
C -0.88 0.29 0.11
O -2.05 -0.12 -0.16
O -1.24 1.63 0.73
H 1.27 -2.06 0.08
H -0.18 -1.92 -0.93
H 1.37 -1.28 -1.49
H 2.06 1.58 -0.33
H -2.22 1.06 0.54
H -0.91 1.72 1.63

Product (Å), at +14.3 kcal/mol:
C 1.09 -1.75 -0.78
C 0.29 -0.68 -0.11
S 1.04 0.56 0.90
C -1.02 -0.61 -0.19
O -2.18 -0.56 -0.24
O -1.50 2.89 0.91
H 1.66 -2.32 -0.05
H 0.44 -2.44 -1.32
H 1.79 -1.32 -1.50
H 1.42 1.41 -0.06
H -2.16 2.87 1.60
H -0.86 2.22 1.16

Changing bonds at start, saddle and product (Å; atoms numbered as listed): C4-O6 1.35, 1.52, 3.70; O5-H11 0.96, 1.38, 3.89; O6-H11 2.15, 1.15, 0.96